Isomers, calculated energies in kJ/mol (gas phase, no zero-point energy; best shapes found; machine-learned potential)

C=C1C(=O)C(=O)[C@H]2C[C@@H]12 < O=C1C#CCC=C1CO < O=C1[C@]23CC=C[C@@]12OC3 < O=C1[C@]23C=CC[C@@]12OC3 < O=C1C2=CCC=C1OC2
0, 194 ± 2, 232 ± 2, 234 ± 2, 346 ± 2

COC(CCC=O)(OC)c1cccs1 < COC(/C=C/CO)(OC)c1cccs1 < COC(/C=C\CO)(OC)c1cccs1 < COC(CC1CO1)(OC)c1cccs1
0, 60 ± 4, 66 ± 4, 97 ± 4

COC(CCl)(Cc1ccccc1)OC < COC(C=C1C=CCC=C1)(CCl)OC < COC(/C=C1\C=CC=CC1)(CCl)OC
0, 126 ± 4, 151 ± 4

O=C1NCSC1Cl < OC1=NCSC1Cl < O/C(=C/Cl)NC=S < OC1=C(Cl)SCN1 < C=NC(=O)C(S)Cl
0, 31 ± 2, 82 ± 2, 105 ± 2, 106 ± 2

C=C1OC(=O)N=C1CO < O=C1CC(=O)C(CO)=N1 < C=C1OC12COC(=O)N2 < C=C1OC12COC(O)=N2 < C=C1OC1(CO)N=C=O
0, 2 ± 3, 80 ± 3, 144 ± 3, 152 ± 3

COC(CF)(OC)S(C)(=O)=O < C=S(=O)(O)C(CF)(OC)OC < COC1(CF)OCS1(C)(=O)O
0, 203 ± 3, 222 ± 3

NC(=O)C=C=C=NC#CF < N=C(O)C=C=C=NC#CF < NC(O)=C=C=C=NC#CF < NC1(O)C#CC2=NC2=C1F
0, 50 ± 3, 140 ± 3, 250 ± 3

S=CC1=NCCS1 < C1CSC2SC2=N1 < S=CC(=S)N1CC1 < S=C=C(S)N1CC1
0, 89 ± 2, 135 ± 2, 201 ± 2

COC(C)(OC)ON=O < COC(C)(OC)[N+](=O)[O-] < COC1(C)OCON1O
0, 14 ± 3, 19 ± 3

C[Si@]1(N)C=CC(=S)C(=O)[C@@H]1F < C[Si@]12N[C@H]1C=C(S)C(=O)[C@@H]2F < C[Si@]12N[C@H]1CC(=S)C(=O)[C@@H]2F < CC(=S)C(=O)[C@H](F)[Si@]1(C)C=N1 < C=C(S)C(=O)[C@H](F)[Si@]1(C)C=N1 < C=[Si]1N[C@H]2CC(=S)[C@@]2(O)[C@@H]1F
0, 146 ± 3, 151 ± 3, 226 ± 3, 232 ± 3, 239 ± 3